Calculated reactions, lowest barriers found (gas phase, electronic energies; reactants and products apart; from a machine-learned potential)

**C=C1CSCC(=C)B1C**
→ C=C=CSCC(=C)BC: energy change 176 ± 3 kJ/mol, barrier 227 ± 3 kJ/mol
→ C=C1CSCB(C)C1=C: energy change -5 ± 3 kJ/mol, barrier 232 ± 3 kJ/mol
→ C=C(C)B(C)C(=C)C=S: energy change 59 ± 3 kJ/mol, barrier 239 ± 3 kJ/mol

---

**S=C=NC1OCC1=S**
→ N#CSSC1=COC1: energy change 29 ± 2 kJ/mol, barrier 87 ± 2 kJ/mol  ([3,3] sigmatropic shift)
→ S=C=N[C@@]12OC[C@@H]1S2: energy change 21 ± 2 kJ/mol, barrier 179 ± 2 kJ/mol
→ S=C1C=NC(=S)OC1: energy change -39 ± 3 kJ/mol, barrier 194 ± 2 kJ/mol  ([1,3] shift of a group)
→ S=C=N[C@@H]1O[C@]12CS2: energy change 29 ± 2 kJ/mol, barrier 220 ± 9 kJ/mol
→ S=C1C=[O+]C1/N=C/[S-]: energy change 204 ± 9 kJ/mol, barrier 248 ± 9 kJ/mol  ([1,5] hydrogen shift)
→ S=C1COC=NC1=S: energy change -48 ± 2 kJ/mol, barrier 275 ± 9 kJ/mol  ([1,3] shift of a group)

---

**CC(C)(C=O)CS**
→ C=S.CC(C)=CO: energy change 146 ± 2 kJ/mol, barrier 173 ± 2 kJ/mol
→ CC1(C)CSC1O: energy change 13 ± 2 kJ/mol, barrier 189 ± 2 kJ/mol
→ C=O.CC(C)=CS: energy change 119 ± 2 kJ/mol, barrier 313 ± 2 kJ/mol  (loss of formaldehyde)
→ C=C(C)CS.C=O: energy change 127 ± 2 kJ/mol, barrier 334 ± 2 kJ/mol  (loss of formaldehyde)
→ C[C@@]1(CS)C[C@@H]1O: energy change 72 ± 2 kJ/mol, barrier 346 ± 2 kJ/mol
→ C=S.CC(C)C=O: energy change 116 ± 2 kJ/mol, barrier 352 ± 2 kJ/mol

---

**C=C=C(N)ON.C=CN(C)C=S**
→ C=C(C(=N)ON)C(C)N(C)C=S: energy change -221 ± 4 kJ/mol, barrier 114 ± 4 kJ/mol  (addition)
→ C=C=C(N)ONCCN(C)C=S: energy change -73 ± 4 kJ/mol, barrier 218 ± 4 kJ/mol  (addition)
→ C=C=C(NC(C)N(C)C=S)ON: energy change -72 ± 4 kJ/mol, barrier 228 ± 4 kJ/mol  (addition)
→ C=C/N=C/SC/C(C)=C(/N)ON: energy change -154 ± 4 kJ/mol, barrier 326 ± 4 kJ/mol